Lowest calculated barriers found (gas phase, electronic energies; reactants and products apart; closed-shell steps only)

Start: C#C/N=C1\OCOC1C
* C#CN1COC(C)C1=O, barrier 231 ± 3 kJ/mol; energy change -45 ± 3 kJ/mol
* C#C/N=C(/C=C)OCO, barrier 304 ± 3 kJ/mol; energy change 57 ± 3 kJ/mol
* C=C=NC1=C(C)OCO1, barrier 329 ± 3 kJ/mol; energy change -5 ± 3 kJ/mol
* C#CNC1=C(C)OCO1, barrier 350 ± 3 kJ/mol; energy change 74 ± 3 kJ/mol
* C=C=N[C@]12C[C@H]1OCO2, barrier 351 ± 3 kJ/mol; energy change 68 ± 3 kJ/mol
* C#C/N=C/C(C)OC=O, barrier 355 ± 3 kJ/mol; energy change -9 ± 3 kJ/mol

Start: CCC1=CSS1.O[C@H]1SC[C@@H]1S
* CC[C@@]1(S[C@H]2CS[C@@H]2O)CSS1, barrier 185 ± 4 kJ/mol; energy change -76 ± 4 kJ/mol
* CC[C@@H]1SS[C@H]1S[C@H]1CS[C@@H]1O, barrier 187 ± 4 kJ/mol; energy change -64 ± 4 kJ/mol
* CC[C@@]1(O[C@H]2SC[C@@H]2S)CSS1, barrier 197 ± 4 kJ/mol; energy change -49 ± 4 kJ/mol

Start: COC[SiH2]P(C)C
* CO[SiH2]CP(C)C, barrier 243 ± 2 kJ/mol; energy change -160 ± 2 kJ/mol
* C[OH+]C[SiH-]P(C)C, barrier 260 ± 2 kJ/mol; energy change 256 ± 2 kJ/mol
* CP(C)[SiH]1COC1.[H][H], barrier 357 ± 2 kJ/mol; energy change 134 ± 2 kJ/mol

Start: CC1=C(C(=N)O)CCC1
* CC1=C(C(N)=O)CCC1, barrier 137 ± 3 kJ/mol; energy change -46 ± 3 kJ/mol
* C=C1CCC/C1=C(/N)O, barrier 195 ± 3 kJ/mol; energy change 53 ± 3 kJ/mol
* CC1=CCCC1.N=C=O, barrier 312 ± 3 kJ/mol; energy change 35 ± 3 kJ/mol
* C[C@H]1CCC[C@]12N=C2O, barrier 380 ± 3 kJ/mol; energy change 141 ± 3 kJ/mol

Start: C=C1[C@H]2S[C@@]12Br.C=CC(O)(F)S
* C[C@H](CC1=C2S[C@@]12Br)[C@](O)(F)S, barrier 187 ± 9 kJ/mol; energy change -42 ± 4 kJ/mol

Start: C=C(C)CCF.CCN1NN1N
* CCN1N(N)N1C(C)(C)CCF, barrier 294 ± 4 kJ/mol; energy change -70 ± 4 kJ/mol

Start: c1coc(C[SiH2]C2CCC2)c1
* C1=C[C@@H]2C[SiH2][C@H]3CC[C@H]3[C@@H]1O2, barrier 350 ± 3 kJ/mol; energy change 162 ± 3 kJ/mol
* O=CC=C=CC[SiH2]C1CCC1, barrier 378 ± 3 kJ/mol; energy change 129 ± 3 kJ/mol

Start: C=C(O)N(C)C#CO
* C[N+]1=C(O)CC(O)=[C-]1, barrier 111 ± 2 kJ/mol; energy change -29 ± 2 kJ/mol
* C=C=O.CN=C=CO, barrier 122 ± 3 kJ/mol; energy change 2 ± 2 kJ/mol
* C/C(O)=[N+](/C)C#C[O-], barrier 148 ± 2 kJ/mol; energy change -49 ± 2 kJ/mol
* CC(=O)N(C)C#CO, barrier 186 ± 2 kJ/mol; energy change -103 ± 2 kJ/mol
* C=C(O)[N+](C)=C=C[O-], barrier 233 ± 2 kJ/mol; energy change -20 ± 2 kJ/mol